Isomers by computed energy, kJ/mol (electronic energies, gas phase; best shapes found; ±2 kJ/mol)

| isomer | energy |
|---|---|
| CN1CC(F)C1=N | 0 |
| CN1C[C@H]2N[C@]21F | 122 |
| CNCC1N=C1F | 126 |
| CN1CC=[NH+][C-]1F | 182 |